Loss of ketene, calculated reaction energy (gas phase, electronic energies; products apart; closed-shell steps only; machine-learned potential)

reaction energy in kJ/mol
- C=C(O)OC(=O)F → C=C=O.O=C(O)F: +22 ± 2
- C=C(O)NC(C)CO → C=C=O.CC(N)CO: +67 ± 2
- [BH3-]/[NH+]=C/OC(C)=O → C=C=O.[BH3-][NH2+]C=O: +133 ± 2
- C=C(O)C(=C)C#C/N=C(\C)Cl → C=C=C=C/N=C(\C)Cl.C=C=O: +119 ± 3
- CCCC(C)C(C)=O → C=C=O.CCCCC: +121 ± 1
- CC(=O)C(=S)N(C)C → C=C=O.CN(C)C=S: +112 ± 2
- C=C(O)CP → C=C=O.CP: +67 ± 2
- C=C(O)C(C)(C)CC(=O)CC → C=C=O.CCC(=O)CC(C)C: +71 ± 2